Easiest reactions found, calculated (electronic energies, gas phase; reactants and products apart)

Start: C=C(O)PCO.CC(S)CS

| product | barrier (kJ/mol) | reaction energy (kJ/mol) | kind |
|---|---|---|---|
| C[C@@H](S)CS[C@](C)(O)PCO | 150 ± 3 | -86 ± 3 | addition |

Start: N#CCSCOC1CS1

| product | barrier (kJ/mol) | reaction energy (kJ/mol) | kind |
|---|---|---|---|
| N#CCSCO/C=C/S | 216 ± 9 | 14 ± 3 |  |
| C=C=N.S=COC1CS1 | 244 ± 3 | 147 ± 3 |  |
| N#CCSCO/C=C\S | 245 ± 9 | 12 ± 3 |  |
| C=C(S)OCSCC#N | 251 ± 9 | 10 ± 3 |  |

Start: CC(C)(P)CS.NC=C=C(N)F

| product | barrier (kJ/mol) | reaction energy (kJ/mol) | kind |
|---|---|---|---|
| CC(C)(CS)P/C(CN)=C(\N)F | 165 ± 4 | -171 ± 4 | addition |

Start: C[C@@H]1C=N[C@@](C)(OC(=S)Br)S1

| product | barrier (kJ/mol) | reaction energy (kJ/mol) | kind |
|---|---|---|---|
| CC1=N[C@H](SC(=O)Br)[C@@H](C)S1 | 51 ± 3 | -106 ± 3 | [3,3] sigmatropic shift |
| C/C(=N\[C@H]1S[C@@H]1C)OC(=S)Br | 239 ± 3 | 70 ± 3 | [1,3] shift of a group |